Computed reactions, easiest found (gas phase, no zero-point energy)

Reactions of N1C2NP12

| product | reaction energy (eV) | barrier (eV) |
|---|---|---|
| N=CP=N | -0.84 ± 0.01 | 1.14 ± 0.01 |
| C1=[NH+][P-]N1 | -0.76 ± 0.01 | 1.59 ± 0.09 |
| NC1N=P1 | -0.33 ± 0.01 | 1.84 ± 0.01 |